Isomers by computed energy, kcal/mol (gas phase, no zero-point energy; best shapes found; machine-learned potential, ±0.8 kcal/mol)

C=C/C=C(\C(=O)SC)[Si](C)(C)C < CSC/C=C\C(=C=O)[Si](C)(C)C < CS/C=C(/C=C\C=O)[Si](C)(C)C < CSC1=C([Si](C)(C)C)[C@@H]2C[C@@H]2O1 < CC/C=C\C(C(=O)SC)=[Si](C)C < C=C=C/C(=C(\O)SC)[Si](C)(C)C
0, 7, 13, 18, 25, 30

ClC1=C(Cc2ccccc2)OCC=C1 < C=C/C=C(/Cl)C(=O)Cc1ccccc1 < C=C[C@@H](C(Cl)=C=O)[C@H]1C=CC=CC1=C
0, 1, 46